Calculated reactions, lowest barriers found (electronic energies, gas phase; reactants and products apart; closed-shell steps only; from a machine-learned potential, ±0.6 kcal/mol)

**NCC(CC(=O)O)c1ccc(F)cc1**
- CC(CN)c1ccc(F)cc1.O=C=O: activation energy 77.9 kcal/mol, reaction energy -4.4 kcal/mol  (loss of carbon dioxide)

**CCC(O)=S.N/C=N\NCBr**
- CCC(=O)SC(N)NNCBr: activation energy -3.5 kcal/mol, reaction energy -12.3 kcal/mol  (addition)

**CCC(N)CCOC**
- C=CC(N)CC.CO: activation energy 71.4 kcal/mol, reaction energy +16.4 kcal/mol  (loss of methanol)
- C/C=C/CCOC.N: activation energy 76.2 kcal/mol, reaction energy +14.5 kcal/mol  (loss of ammonia)
- CO.NC1CCCC1: activation energy 102.8 kcal/mol, reaction energy +1.7 kcal/mol  (loss of methanol)
- CC.COCCC=N: activation energy 103.3 kcal/mol, reaction energy +17.7 kcal/mol  (loss of ethane)
- CCC=N.CCOC: activation energy 104.7 kcal/mol, reaction energy +17.3 kcal/mol
- CC.COC/C=C\N: activation energy 107.3 kcal/mol, reaction energy +18.3 kcal/mol  (loss of ethane)
- CC.COC/C=C/N: activation energy 111.0 kcal/mol, reaction energy +19.6 kcal/mol  (loss of ethane)